Isomers, calculated energies in kcal/mol (gas phase, electronic energies; best shapes found; ±0.5 kcal/mol)

CC(C)=CCC=N  0.0
C/N=C/C=C(C)C  0.8
C=C(C)/C=C/NC  4.1
CC(C)=CC1CN1  15.8
CC(C)=C=CCN  16.7
C=[NH+][CH-]C=C(C)C  31.0

N=C=CC1CN1  0.0
[C]1CN=CCN1  2.3
C#CNCC=N  4.7

CC1CC(F)=COC1=O  0.0
O=C1CCCC(F)=CO1  4.5
O[C@@]12C[C@@H]1CC(F)=CO2  32.2
O=C[C@@H](F)C[C@H]1CC1=O  40.9
O=C1CC1C/C(F)=C\O  49.1
O=C[C@H](F)C[C@H]1C=C1O  60.0

COC(C)/C(C=O)=N\[SiH2]C  0.0
C=C(N[SiH2]C)C(C=O)OC  0.5
COC1COC/C1=N/[SiH2]C  4.9

N=[NH+]/C=[B-](/Cl)CO  0.0
C[B-]1(Cl)C=[NH+]NO1  6.3
ClB1CNNOC1  25.0
Cl[BH-]1C=[NH+]NOC1  44.8
Cl[BH-]1CN=[NH+]OC1  48.2

CN(CCl)C(N)=O  0.0
CN1[C@@H](Cl)[C@]1(N)O  42.5
CN1[C@@H](Cl)[C@]1([NH3+])[O-]  64.1